Calculated relative energies of isomers, kJ/mol (electronic energies, gas phase; best shapes found)

C=C(C)OP(C)(=O)CC < CCP(C)OC(C)C=O < C=C(CO)OP(C)CC < CCP(C)OC1(C)CO1
0, 165 ± 3, 200 ± 3, 223 ± 3

O=C1CC2=C(CCC2)O1 < O=C/C=C1/CCCC1=O < O=C=CC1CCCC1=O < Oc1cc2c(o1)CCC2
0, 50 ± 2, 57 ± 2, 59 ± 2

CC(=O)CC(=O)C(=N)O < CC1CC(=O)C(=O)NO1 < C[C@@H]1ONC(=O)[C@H]1C=O < CC1CC(=O)C(O)=NO1 < C=CONC(=O)C(=C)O < C[C@@H]1C[C@]2(O)C(=O)N2O1
0, 149 ± 3, 150 ± 3, 156 ± 3, 250 ± 3, 307 ± 3

C#C/N=C/CC1(C)CCCO1 < C#CN1C=CC(C)(O)CCC1 < C#C/N=C/OC(C)(C)CC=C < C#C/N=C/CC(C)(O)CC=C
0, 4 ± 3, 31 ± 3, 36 ± 3